Isomers, calculated energies in kJ/mol (gas phase, no zero-point energy; best shapes found; from a machine-learned potential, ±3 kJ/mol)

CCC1CN=C(C)C(Cl)=C1C  0
CCC1=CNC(C)C(Cl)=C1C  12
CCC1=C(C)C(Cl)=C(C)NC1  18
C/C=C1\CNC(C)C(Cl)=C1C  30
CC1=C(Cl)C(C)C2(CC2)CN1  54
C=C(CC)/C(C)=C(/Cl)C(C)=N  80
CCC1C=[NH+][C-](C)C(Cl)=C1C  109